Easiest reactions found, calculated (gas phase, no zero-point energy; relative to separate molecules)

# CCC(N)(F)S.F/C=C/C1CC1

| product | reaction energy (kcal/mol) | barrier (kcal/mol) |
|---|---|---|
| CC[C@@](N)(F)S[C@@H](CF)C1CC1 | -21.2 ± 0.8 | 52.4 ± 2.2 |
| CC[C@@](F)(S)N[C@@H](CF)C1CC1 | -16.5 ± 0.8 | 66.1 ± 0.8 |